Calculated barriers (gas phase, no zero-point energy; closed-shell steps only)

C#CC(C=O)CO
- C#C/C=C\O.C=O: barrier 41 ± 1 kcal/mol
- C=C=CC=O.C=O: barrier 44 ± 1 kcal/mol
- OCc1ccoc1: barrier 57 ± 1 kcal/mol
- OCC1=C=COC1: barrier 63 ± 1 kcal/mol
- OCC1C=C=CO1: barrier 66 ± 1 kcal/mol
- C#C/C(=C/O)CO: barrier 70 ± 1 kcal/mol
- C#CCC=O.C=O: barrier 93 ± 1 kcal/mol

C[C@@H](O)[C@@H]1CCC[C@H]1Cl
- CC(O)C1=CCCC1.Cl: barrier 53 ± 1 kcal/mol
- C[C@@H](O)[C@H]1C=CCC1.Cl: barrier 55 ± 1 kcal/mol
- C/C=C1/CCCC1Cl.O: barrier 71 ± 1 kcal/mol
- C=C[C@@H]1CCC[C@H]1Cl.O: barrier 71 ± 1 kcal/mol
- CC=O.ClC1CCCC1: barrier 93 ± 1 kcal/mol
- C.O=C[C@@H]1CCC[C@H]1Cl: barrier 94 ± 2 kcal/mol

CC/C(=C\CS)OC
- C=C/C(=C/C)OC.S: barrier 49 ± 1 kcal/mol
- CCC1(OC)CCS1: barrier 51 ± 2 kcal/mol
- CC[C@@H](OC)[C@H]1CS1: barrier 62 ± 1 kcal/mol
- CCC(=O)C(C)CS: barrier 74 ± 1 kcal/mol
- CC[C@@H]1OC[C@H]1CS: barrier 83 ± 1 kcal/mol
- CC=C=CCS.CO: barrier 84 ± 1 kcal/mol

CSC1CON=C1C(=O)Cl
- C=S.O=C(Cl)C1=CCON1: barrier 51 ± 1 kcal/mol
- N=C(C(=O)Cl)C1COCS1: barrier 66 ± 1 kcal/mol
- C/[S+]=C1\CO[N-]\C1=C(\O)Cl: barrier 69 ± 2 kcal/mol
- CS/C(C)=C(/N=O)C(=O)Cl: barrier 73 ± 1 kcal/mol
- C=C(SC)C(N=O)C(=O)Cl: barrier 83 ± 1 kcal/mol